Easiest reactions found, calculated (electronic energies, gas phase; relative to separate molecules; products in contact; closed-shell steps only)

product, barrier, reaction energy (kcal/mol)

# CC(=O)N[N+](=O)[O-].P
CC(=O)[NH+]=[PH3].O=N[O-]	40.9 ± 0.6	35.1 ± 2.1  (substitution at nitrogen)